Calculated relative energies of isomers, kcal/mol (electronic energies, gas phase; best shapes found; machine-learned potential)

C/C=C\C=[O+]\C(F)(F)F  0.0
FC(F)(F)/[O+]=C/C1CC1  7.9 ± 0.6
C=C[CH+]COC(F)(F)F  18.2 ± 0.6
[CH2+][C@@H]1C[C@H]1OC(F)(F)F  26.2 ± 0.6
FCC/C=C/[O+]=C(F)F  28.9 ± 0.6

CC(=O)NO  0.0
C/C(O)=N\O  5.2 ± 0.3
C=C(O)NO  23.7 ± 0.4

C/C=C(N)/C(C)=N\N  0.0
CC/C(N)=C(/C)N=N  0.7 ± 0.6
C=C/C(N)=C(\C)NN  11.3 ± 0.6
C/C=C(\N)[C-](C)[NH+]=N  16.5 ± 0.6
C[C@@H]1[C@H](N)[C@@]1(C)N=N  17.7 ± 0.6

C=C(F)CC(C)(F)C(=O)O  0.0
C=C(CF)C(C)(F)C(=O)O  4.6 ± 0.7
C[C@@](F)(C(=O)O)[C@@H]1C[C@@H]1F  12.6 ± 0.7

C#C[NH+](C)[BH2-]C1=CCOC1C  0.0
B[C@@]1(N(C)C#C)CCO[C@@H]1C  9.1 ± 0.8
C=C=[N+](C)[C@]12[BH2-][C@H]1CO[C@@H]2C  24.9 ± 0.9

C=C(C)/C=C(\C)OC  0.0
COC1(C)C=C(C)C1  9.9 ± 0.3
C=C=CC(C)(C)OC  16.9 ± 0.3